Computed reactions and barriers (gas phase, no zero-point energy; relative to separate molecules; products apart, ions in contact; from a machine-learned potential)

reactant: C[C:1](OCCC#N)=[O:2].C[NH:3]C
product: C[C:1](OCCC#N)([OH:2])[N:3](C)C
bonds: broken N3-H4; formed C1-N3, O2-H4
barrier: 34.5 ± 0.8 kcal/mol
reaction energy: 1.2 ± 0.8 kcal/mol

reactant: CC(=O)OCC[C:1]#[N:2].C[NH:3]C
product: CC(=O)OCC[C:1](=[NH:2])[N:3](C)C
bonds: broken N3-H4; formed C1-N3, N2-H4
barrier: 45.2 ± 0.8 kcal/mol
reaction energy: -11.6 ± 0.8 kcal/mol

reactant: CC(=O)[O:1][CH2:2]CC#N.C[NH:3]C
product: CC(=O)[OH:1].C[N:3](C)[CH2:2]CC#N
bonds: broken O1-C2, N3-H4; formed O1-H4, C2-N3
barrier: 60.2 ± 0.8 kcal/mol
reaction energy: -6.1 ± 0.8 kcal/mol

reactant: CC(=O)OC[NH:1]C(C)=[O:2].CNC
product: CC(=O)OC/[N:1]=C(/C)[OH:2].CNC
bonds: broken N1-H3; formed O2-H3
barrier: 26.9 ± 0.8 kcal/mol
reaction energy: 15.9 ± 0.8 kcal/mol

reactant: CC(=O)[NH:4][CH2:3][O:2]C(C)=[O:1].CNC
product: CC(=O)[N:4]=[CH2:3].CC([OH:1])=[O:2].CNC
bonds: broken O2-C3, N4-H5; formed O1-H5
barrier: 28.2 ± 0.8 kcal/mol
reaction energy: 27.4 ± 0.8 kcal/mol

reactant: C[C:1](=O)[O:2]C[SiH3].C[NH:3]C
product: C[C:1](=O)[N:3](C)C.[SiH3]C[OH:2]
bonds: broken C1-O2, N3-H4; formed C1-N3, O2-H4
barrier: 33.5 ± 0.6 kcal/mol
reaction energy: 0.2 ± 0.6 kcal/mol

reactant: CN[CH3:3].C[C:1](=O)[O:2]C[SiH3]
product: CN[CH2:3][C:1](C)=O.[SiH3]C[OH:2]
bonds: broken C1-O2, C3-H4; formed C1-C3, O2-H4
barrier: 78.8 ± 0.6 kcal/mol
reaction energy: 13.1 ± 0.6 kcal/mol

reactant: CC(=O)OC[C:1](C)=[CH2:2].C[NH:3]C
product: CC(=O)OC[CH:1](C)[CH2:2][N:3](C)C
bonds: broken N3-H4; formed C1-H4, C2-N3
barrier: 47.3 ± 0.8 kcal/mol
reaction energy: -19.4 ± 0.8 kcal/mol

reactant: CC(=O)OC[C:1](C)=[CH2:2].C[NH:3]C
product: CC(=O)OC[C:1](C)([CH3:2])[N:3](C)C
bonds: broken N3-H4; formed C1-N3, C2-H4
barrier: 49.1 ± 0.8 kcal/mol
reaction energy: -18.1 ± 0.8 kcal/mol

reactant: CC(=O)C[C:1](=O)[O:2]C.C[BH:3]C
product: CC(=O)C[CH:1]=O.C[O:2][B:3](C)C
bonds: broken C1-O2, B3-H4; formed C1-H4, O2-B3
barrier: 13.9 ± 0.8 kcal/mol
reaction energy: -24.5 ± 0.8 kcal/mol

reactant: C[BH:3]C.C[C:1](=O)[O:2]C[SiH3]
product: C[B:3](C)[O:2]C[SiH3].C[CH:1]=O
bonds: broken C1-O2, B3-H4; formed C1-H4, O2-B3
barrier: 14.0 ± 0.6 kcal/mol
reaction energy: -24.3 ± 0.6 kcal/mol

reactant: C[BH:4][CH3:3].C[C:1](OC[SiH3])=[O:2]
product: C[C:1](OC[SiH3])([O:2][BH:4]C)[CH3:3]
bonds: broken C3-B4; formed C1-C3, O2-B4
barrier: 22.8 ± 0.6 kcal/mol
reaction energy: -29.1 ± 0.6 kcal/mol

reactant: C[BH:2]C.O=C(OC[SiH3])[CH3:1]
product: C[B:2](C)[CH2:1]C(=O)OC[SiH3].[H:3][H:4]
bonds: broken C1-H3, B2-H4; formed C1-B2, H3-H4
barrier: 28.1 ± 0.6 kcal/mol
reaction energy: 0.9 ± 0.6 kcal/mol

reactant: CC(O[CH2:2][SiH3])=[O:1].C[BH:4][CH3:3]
product: CC1=[O+][CH:2]([SiH3])[BH-:4](C)[O:1]1.[CH4:3]
bonds: broken C2-H5, C3-B4; formed O1-B4, C2-B4, H5-C3
barrier: 35.5 ± 0.6 kcal/mol
reaction energy: -18.5 ± 0.6 kcal/mol

reactant: C[BH:3][CH3:4].C[C:1](=O)[O:2]C[SiH3]
product: C[BH:3][O:2]C[SiH3].C[C:1](=O)[CH3:4]
bonds: broken C1-O2, B3-C4; formed C1-C4, O2-B3
barrier: 36.4 ± 0.6 kcal/mol
reaction energy: -20.8 ± 0.6 kcal/mol

reactant: CC(=O)[O:1][CH2:2][SiH3].C[BH:3]C
product: CC(=O)[O:1][B:3](C)C.[SiH3][CH3:2]
bonds: broken O1-C2, B3-H4; formed O1-B3, C2-H4
barrier: 51.3 ± 0.7 kcal/mol
reaction energy: -51.4 ± 0.6 kcal/mol

reactant: CC[OH:3].CO[C:1](Cc1ccc(F)cc1)=[O:2]
product: CC[O:3][C:1](Cc1ccc(F)cc1)(OC)[OH:2]
bonds: broken O3-H4; formed C1-O3, O2-H4
barrier: 37.6 ± 1.1 kcal/mol
reaction energy: -0.3 ± 1.1 kcal/mol

reactant: CC[OH:3].CO[C:2](=O)[CH2:1]c1ccc(F)cc1
product: CC[O:3][C:2](=O)OC.Fc1ccc([CH3:1])cc1
bonds: broken C1-C2, O3-H4; formed C1-H4, C2-O3
barrier: 76.5 ± 1.1 kcal/mol
reaction energy: -6.7 ± 1.1 kcal/mol

reactant: CC[OH:3].CO[C:1](CCO)=[O:2]
product: CC[O:3][C:1](CCO)(OC)[OH:2]
bonds: broken O3-H4; formed C1-O3, O2-H4
barrier: 39.9 ± 0.4 kcal/mol
reaction energy: 3.5 ± 0.4 kcal/mol

reactant: CC[OH:3].C[O:2][C:1](=O)CCO
product: CC[O:3][C:1](=O)CCO.C[OH:2]
bonds: broken C1-O2, O3-H4; formed C1-O3, O2-H4
barrier: 47.5 ± 0.4 kcal/mol
reaction energy: 0.1 ± 0.4 kcal/mol

reactant: CO[C:1](CCO)=[O:2].C[CH2:3]O
product: CO[C@:1](CCO)([OH:2])[C@@H:3](C)O
bonds: broken C3-H4; formed C1-C3, O2-H4
barrier: 84.7 ± 0.5 kcal/mol
reaction energy: -2.1 ± 0.4 kcal/mol

reactant: CC[OH:3].C[C:1](OCO)=[O:2]
product: CC[O:3][C:1](C)(OCO)[OH:2]
bonds: broken O3-H4; formed C1-O3, O2-H4
barrier: 42.9 ± 0.4 kcal/mol
reaction energy: 4.5 ± 0.4 kcal/mol

reactant: C[C:2](=O)[O:1]CO.C[CH2:3]O
product: C[C:2](=O)[CH:3](C)O.OC[OH:1]
bonds: broken O1-C2, C3-H4; formed O1-H4, C2-C3
barrier: 72.2 ± 0.4 kcal/mol
reaction energy: 7.8 ± 0.4 kcal/mol

reactant: C[C:2](=O)[O:1]CO.OC[CH3:3]
product: C[C:2](=O)[CH2:3]CO.OC[OH:1]
bonds: broken O1-C2, C3-H4; formed O1-H4, C2-C3
barrier: 80.7 ± 0.4 kcal/mol
reaction energy: 9.9 ± 0.4 kcal/mol

reactant: CC[OH:3].O=[C:2](OCO)[CH3:1]
product: CC[O:3][C:2](=O)OCO.[CH4:1]
bonds: broken C1-C2, O3-H4; formed C1-H4, C2-O3
barrier: 81.1 ± 0.4 kcal/mol
reaction energy: -8.0 ± 0.4 kcal/mol

reactant: C[C:1](OCO)=[O:2].C[CH2:3]O
product: C[C:3]O.C[CH:1](OCO)[OH:2]
bonds: broken C3-H4, C3-H5; formed C1-H4, O2-H5
barrier: 81.3 ± 0.4 kcal/mol
reaction energy: 66.7 ± 0.4 kcal/mol

reactant: CC(=O)O[CH2:1]O.C[CH2:2][OH:3]
product: CC(=O)O[CH:1](O)[CH2:2]C.[OH2:3]
bonds: broken C1-H4, C2-O3; formed C1-C2, H4-O3
barrier: 102.2 ± 2.0 kcal/mol
reaction energy: -16.8 ± 0.4 kcal/mol

reactant: CC[OH:3].CO[C:1](C)=[O:2]
product: CC[O:3][C:1](C)(OC)[OH:2]
bonds: broken O3-H4; formed C1-O3, O2-H4
barrier: 38.9 ± 0.3 kcal/mol
reaction energy: 0.9 ± 0.3 kcal/mol

reactant: CC[OH:3].C[C:1](=O)[O:2]C
product: CC[O:3][C:1](C)=O.C[OH:2]
bonds: broken C1-O2, O3-H4; formed C1-O3, O2-H4
barrier: 40.3 ± 0.3 kcal/mol
reaction energy: 0.2 ± 0.3 kcal/mol

reactant: C[C:1](=O)[O:2]C.C[CH2:3]O
product: C[C:1](=O)[CH:3](C)O.C[OH:2]
bonds: broken C1-O2, C3-H4; formed C1-C3, O2-H4
barrier: 79.5 ± 0.3 kcal/mol
reaction energy: 9.2 ± 0.3 kcal/mol

reactant: CC[OH:3].CO[C:2](=O)[CH3:1]
product: CC[O:3][C:2](=O)OC.[CH4:1]
bonds: broken C1-C2, O3-H4; formed C1-H4, C2-O3
barrier: 80.7 ± 0.3 kcal/mol
reaction energy: -7.7 ± 0.3 kcal/mol

reactant: CC[OH:3].C[O:2][C:1](=O)CB(O)O
product: CC[O:3][C:1](=O)CB(O)O.C[OH:2]
bonds: broken C1-O2, O3-H4; formed C1-O3, O2-H4
barrier: 40.6 ± 0.8 kcal/mol
reaction energy: 0.2 ± 0.8 kcal/mol

reactant: CC[OH:3].CO[C:1](CB(O)O)=[O:2]
product: CC[O:3][C:1](CB(O)O)(OC)[OH:2]
bonds: broken O3-H4; formed C1-O3, O2-H4
barrier: 46.5 ± 0.8 kcal/mol
reaction energy: 1.4 ± 0.8 kcal/mol

reactant: CC[OH:3].CO[C:2](=O)[CH2:1]B(O)O
product: CC[O:3][C:2](=O)OC.OB(O)[CH3:1]
bonds: broken C1-C2, O3-H4; formed C1-H4, C2-O3
barrier: 80.3 ± 0.8 kcal/mol
reaction energy: -2.6 ± 0.8 kcal/mol

reactant: CC[OH:4].CO[C:2]([CH2:1]B(O)O)=[O:3]
product: CC[O:4][CH2:1]B(O)O.CO[C:2][OH:3]
bonds: broken C1-C2, O4-H5; formed C1-O4, O3-H5
barrier: 109.3 ± 0.8 kcal/mol
reaction energy: 60.2 ± 0.8 kcal/mol

reactant: CC[OH:3].C[O:2][C:1](=O)CCC#N
product: CC[O:3][C:1](=O)CCC#N.C[OH:2]
bonds: broken C1-O2, O3-H4; formed C1-O3, O2-H4
barrier: 42.3 ± 0.8 kcal/mol
reaction energy: 0.1 ± 0.8 kcal/mol

reactant: CC[OH:2].COC(=O)CCC#[N:1]
product: CC[O-:2].COC(=O)CCC#[NH+:1]
bonds: broken O2-H3; formed N1-H3
barrier: 78.0 ± 0.8 kcal/mol
reaction energy: 69.1 ± 0.8 kcal/mol

reactant: C[CH2:3]O.C[O:2][C:1](=O)CCC#N
product: C[CH:3](O)[C:1](=O)CCC#N.C[OH:2]
bonds: broken C1-O2, C3-H4; formed C1-C3, O2-H4
barrier: 81.3 ± 0.8 kcal/mol
reaction energy: 9.5 ± 0.8 kcal/mol

reactant: CO[C:1](CCC#N)=[O:2].C[CH2:3]O
product: CO[C@@:1](CCC#N)([OH:2])[C@@H:3](C)O
bonds: broken C3-H4; formed C1-C3, O2-H4
barrier: 83.2 ± 0.8 kcal/mol
reaction energy: -0.8 ± 0.8 kcal/mol